Calculated reactions (electronic energies, gas phase; closed-shell steps only; ±0.6 kcal/mol)

CCCC([CH3:1])/[CH:2]=[CH:3]\Cl → CCC[C@H]1[CH2:1][C@H:2]1[CH2:3]Cl (rearrangement): broken C1–H4; formed C1–C2, C3–H4; activation energy 107.3 kcal/mol; ΔE 5.7 kcal/mol